Computed reactions and their energies (gas phase, electronic energies; relative to the pair in contact; products in contact)

From O=[N+]([O-])/C=C/c1ccco1.[BH4-]

| product | reaction energy (kcal/mol) | kind |
|---|---|---|
| B.[O-][N+]([O-])=C/C=C1/C=CCO1 | 12.0 ± 0.8 | hydrogen transfer between molecules |
| [BH3-]C(/C=[N+](/[O-])O)c1ccco1 | -21.1 ± 0.8 | addition |
| O=N/C=C/c1ccco1.[BH3-]O | -26.9 ± 2.1 |  |
| O=[N+]([O-])[C@H]1[BH2-][C@@H]1c1ccco1.[H][H] | -12.9 ± 0.8 |  |

* * *

From CC(C)(C)/C=C/[N+](=O)[O-].[Cl-]

| product | reaction energy (kcal/mol) | kind |
|---|---|---|
| CC(C)(C)/C=[C-]/[N+](=O)O.[Cl-] | 27.3 ± 0.7 | hydrogen shift, carried by another molecule |
| CC(C)(C)/C=C\Cl.O=N[O-] | 17.7 ± 0.7 | substitution at carbon |
| CC(C)(C)/C=C/N=O.[O-]Cl | 66.5 ± 0.7 | substitution at oxygen |

* * *

From NC/C=C/[N+](=O)[O-].[OH-]

| product | reaction energy (kcal/mol) | kind |
|---|---|---|
| NCC=C=[N+]([O-])[O-].O | -6.0 ± 0.6 | hydrogen transfer between molecules |
| NC/C=C\O.O=N[O-] | -39.3 ± 0.6 | substitution at carbon |